Computed reactions, easiest found (electronic energies, gas phase; reactants and products apart; from a machine-learned potential, ±0.7 kcal/mol)

Start: CN1CCC1=S.C[C@H]1O[C@@]1(C)S
- C[C@H]1O[C@@]1(C)S[C@@]1(S)CCN1C: Ea = 25.5 kcal/mol   reaction energy 0.2 kcal/mol  (addition)

---

Start: CNC(C#CF)(CO)N=O
- C=O.CN/C(C#CF)=N\O: Ea = 23.8 kcal/mol   reaction energy 1.3 kcal/mol  (loss of formaldehyde)
- CNC(C#CF)(C=O)NO: Ea = 42.5 kcal/mol   reaction energy -8.2 kcal/mol
- C=O.CNC(=C=CF)N=O: Ea = 45.8 kcal/mol   reaction energy -0.3 kcal/mol  (loss of formaldehyde)